Calculated relative energies of isomers, kcal/mol (electronic energies, gas phase; best shapes found)

| isomer | energy |
|---|---|
| COC(=S)N(C=S)/C=C\N | 0.0 |
| COC(=S)N1CSC1C=N | 6.3 ± 0.7 |
| COC1(S)NC=C2SCN21 | 29.3 ± 0.7 |
| COC1=[N+](C([S-])C=N)CS1 | 37.5 ± 0.7 |
| CO/C1=N\CS/C=C/NS1 | 40.5 ± 0.7 |
| COC(=S)/[N+](=C/C=N)C[S-] | 43.5 ± 2.1 |
| COC1=[N+](C[S-])C(C=N)S1 | 44.4 ± 0.7 |